Isomers, calculated energies in kcal/mol (electronic energies, gas phase; best shapes found; ±0.5 kcal/mol)

N#CC/C=C/C=C\N < N#CCC/C=C\C=N < N#CC[C@H]1C=C[C@H]1N
0.0, 1.0, 14.0

C/N=C(O)/C=C/Br < CN=C=CC(O)Br < CN[C]C(Br)C=O
0.0, 16.7, 31.3